Calculated reactions (gas phase, electronic energies; relative to separate molecules; closed-shell steps only; from a machine-learned potential, ±0.6 kcal/mol)

reactant: C=CCC(=N)OCc1ccc(C)cc1
product: Cc1ccc(COC2=NC(C)C2)cc1
barrier: 87 kcal/mol

reactant: C=CCC(=N)OCc1ccc(C)cc1
product: C=CC.Cc1ccc(COC#N)cc1
barrier: 104 kcal/mol

reactant: COC(=N)CSC
product: C=C(N)OC.C=S
barrier: 49 kcal/mol

reactant: COC(=N)CSC
product: CO.CSCC#N
barrier: 67 kcal/mol

reactant: COC(=N)CSC
product: CO/C(N)=C\SC
barrier: 69 kcal/mol

reactant: COC(=N)CSC
product: CO.CSC=C=N
barrier: 84 kcal/mol

reactant: COC(=N)CSC
product: COC#N.CSC
barrier: 109 kcal/mol

reactant: C/N=C/OC(C)OC
product: C=COC.CNC=O
barrier: 44 kcal/mol

reactant: C/N=C/OC(C)OC
product: COC(C)N(C)C=O
barrier: 49 kcal/mol

reactant: C/N=C/OC(C)OC
product: C/N=C/O.C=COC
barrier: 54 kcal/mol

reactant: C/N=C/OC(C)OC
product: CC=O.CN(C)C=O
barrier: 74 kcal/mol

reactant: C/N=C/OC(C)OC
product: C/N=C/OC.CC=O
barrier: 83 kcal/mol

reactant: N=C(CS)OCCN
product: N=C(CS)NCCO
barrier: 50 kcal/mol

reactant: N=C(CS)OCCN
product: N#CCS.NCCO
barrier: 65 kcal/mol

reactant: N=C(CS)OCCN
product: N=C(CS)O[CH-]C[NH3+]
barrier: 67 kcal/mol

reactant: N=C(CS)OCCN
product: C=N.COC(=N)CS
barrier: 106 kcal/mol

reactant: CCCOC(=N)CO
product: C=CC.NC(=O)CO
barrier: 55 kcal/mol

reactant: CCCOC(=N)CO
product: CCCNC(=O)CO
barrier: 57 kcal/mol

reactant: CCCOC(=N)CO
product: CCCO.N#CCO
barrier: 67 kcal/mol

reactant: CCCOC(=N)CO
product: NC1(CO)CCCO1
barrier: 90 kcal/mol

reactant: BC1=NCSC1.O=COC1=CS1
product: [BH2-](Sc1coc[o+]1)C1=NCSC1
barrier: 6 kcal/mol